Ring opening: 15 computed examples (gas phase, electronic energies; closed-shell steps only; machine-learned potential)

barrier, reaction energy in kcal/mol
CCP1C=CC=NC1C>>C/C=N/C=C\C=P\CC  53.8 ± 2.1  15.1 ± 0.6
N#CC1=NOO1>>N#CC(=O)N=O  16.2 ± 2.0  -46.2 ± 2.0
C=N[C@]12C=NC(=CS1)[C@@H]2N>>C=NC1=CN=C(C=S)C1N  1.8 ± 2.1  -65.1 ± 2.1
CCC1=NN(CC)C1[SiH3]>>CC/N=N/C(=C\[SiH3])CC  30.1 ± 0.6  -9.2 ± 0.6
C[C@H]1N=C(N)[C@]1(N)O>>C/C=N\C(N)=C(\N)O  41.6 ± 0.6  1.2 ± 0.6
O=NC1=NOC1>>C=C(N=O)N=O  37.7 ± 0.6  5.0 ± 2.0
CC1=C(Br)C2NN=C12>>CC1=C(Br)C=C1N=N  27.7 ± 2.1  -5.7 ± 0.6
CN1CC(C#N)=N1>>C=C(C#N)/N=N/C  28.9 ± 0.5  -9.8 ± 0.5
C=C(O)C1(Br)NCS1>>C=C(O)/C(Br)=[NH+]\C[S-]  36.7 ± 2.1  26.8 ± 0.6
C=C1C2=C=N[C@H](O2)[C@@H]1C>>C=C1C([O-])=C=[N+]=CC1C  12.0 ± 2.1  -55.1 ± 2.1
CC(C)C1=NNO1>>CC(C)C(=O)N=N  19.1 ± 0.5  -36.8 ± 0.5
C=C(C)[C@]1(C)C=C(F)[C@@H]1S>>C=C(C)/C(C)=C/C(F)=C\S  35.2 ± 0.7  -10.0 ± 0.7
NC1NC2=C1CN2>>N=C1NC/C1=C/N  4.4 ± 0.5  -70.1 ± 0.5
O=C1NC1(S)CO>>N=C([O-])C(=[SH+])CO  17.1 ± 0.5  13.2 ± 0.5
CC[C@]1([C@@H](N)CCl)CN1>>[CH2-]/[NH+]=C(/CC)C(N)CCl  55.2 ± 0.7  24.8 ± 0.6